Isomers by computed energy, kJ/mol (electronic energies, gas phase; best shapes found; ±1.8 kJ/mol)

C/C(CCl)=N\O < CC1(O)CN1Cl < CC(C)(Cl)N=O < CC1(Cl)CN1O < [CH2-]/[N+](O)=C(\C)Cl
0, 59, 64, 107, 211